Substituent effects on [R]c1ccc[nH]1 with cyclopentadiene ([4+2] cycloaddition), computed (gas phase, electronic energies; relative to separate molecules; lowest routes found; ±0.04 eV)

R = carboxy: C1=CCC=C1.O=C(O)c1ccc[nH]1 → O=C(O)[C@]12NC=C[C@H]1[C@@H]1C=C[C@H]2C1

barrier, reaction energy (eV)
- hydroxy  1.17  -0.53
- chloromethyl  1.17  -0.37
- bromo  1.19  -0.55
- amino  1.19  -0.35
- H  1.28  -0.25
- carboxy  1.30  -0.03